Computed reactions and their energies (electronic energies, gas phase; ±2 kJ/mol)

reactant: O=C(F)[C@@]1(Cl)[C@@H]2C[Si@@H]21
product: [O+]#C/C(Cl)=C/C[SiH-]F
reaction energy: -22 kJ/mol